Easiest reactions found, calculated (gas phase, electronic energies; reactants and products apart; closed-shell steps only; from a machine-learned potential, ±0.7 kcal/mol)

reactant: BCO[C@H]1N[C@@H](C)CC1(C)C
product: COB[C@H]1N[C@@H](C)CC1(C)C
barrier: 61.0 kcal/mol
reaction energy: -43.5 kcal/mol

reactant: BCO[C@H]1N[C@@H](C)CC1(C)C
product: BCOC(N)C(C)(C)CC=C
barrier: 78.8 kcal/mol
reaction energy: 15.3 kcal/mol

reactant: BCO[C@H]1N[C@@H](C)CC1(C)C
product: B=C.C[C@H]1CC(C)(C)[C@@H](O)N1
barrier: 87.8 kcal/mol
reaction energy: 27.0 kcal/mol


reactant: C=NC(CS)C(=O)OPC
product: CPOC(=O)C1CSCN1
barrier: 36.1 kcal/mol
reaction energy: -16.0 kcal/mol

reactant: C=NC(CS)C(=O)OPC
product: C=N[C@H]1CS[C@]1(O)OPC
barrier: 45.0 kcal/mol
reaction energy: 17.3 kcal/mol

reactant: C=NC(CS)C(=O)OPC
product: C/N=C/C(=O)OPC.C=S
barrier: 46.0 kcal/mol
reaction energy: 27.4 kcal/mol

reactant: C=NC(CS)C(=O)OPC
product: C/N=C\C(=O)OPC.C=S
barrier: 46.9 kcal/mol
reaction energy: 30.2 kcal/mol

reactant: C=NC(CS)C(=O)OPC
product: C=NC(CS)C(=O)O.C=P
barrier: 47.8 kcal/mol
reaction energy: 33.4 kcal/mol

reactant: C=NC(CS)C(=O)OPC
product: C=NC(C=O)CS.CP=O
barrier: 54.6 kcal/mol
reaction energy: 28.7 kcal/mol

reactant: C=NC(CS)C(=O)OPC
product: CPOC1OCN=C1CS
barrier: 71.2 kcal/mol
reaction energy: 5.9 kcal/mol

reactant: C=NC(CS)C(=O)OPC
product: C=N/C(CS)=C(/O)OPC
barrier: 76.6 kcal/mol
reaction energy: 21.3 kcal/mol


reactant: CC=C=C(C)C(F)(Cl)CN
product: C/C=C1\NCC(F)=C1C.Cl
barrier: 33.3 kcal/mol
reaction energy: -10.7 kcal/mol

reactant: CC=C=C(C)C(F)(Cl)CN
product: CC=C=C(C)/C(F)=C/N.Cl
barrier: 48.1 kcal/mol
reaction energy: 14.7 kcal/mol

reactant: CC=C=C(C)C(F)(Cl)CN
product: C/C=C\C(C)=C(/F)Cl.C=N
barrier: 53.4 kcal/mol
reaction energy: 18.8 kcal/mol

reactant: CC=C=C(C)C(F)(Cl)CN
product: CC=C=C(C)/C(Cl)=C\N.F
barrier: 70.7 kcal/mol
reaction energy: 11.1 kcal/mol

reactant: CC=C=C(C)C(F)(Cl)CN
product: C=N.CC=C=C(C)C(F)Cl
barrier: 109.5 kcal/mol
reaction energy: 27.0 kcal/mol


reactant: C1=NNS1.NC(=C=O)NO
product: N/C(=N/O)C(=O)C1NNS1
barrier: 24.4 kcal/mol
reaction energy: -37.5 kcal/mol

reactant: C1=NNS1.NC(=C=O)NO
product: N[C@H](NO)C(=O)[C@H]1N=NS1
barrier: 29.6 kcal/mol
reaction energy: -33.4 kcal/mol